Isomers by computed energy, eV (gas phase, electronic energies; best shapes found; ±0.03 eV)

C=C1CNCC=C1C  0.00
C=CC(C)=C1CNC1  1.16
CC1=CCC12CNC2  1.51

CCSc1ccc(C)o1  0.00
CC#CCC(=O)SCC  0.96
CC#C/C=C(\O)SCC  1.44
CCSC(=O)C1C=C1C  1.56
CC#C/C=C(/O)SCC  1.58
CCSC1C=C=C(C)O1  2.94